[1,5] hydrogen shift: 20 computed examples (gas phase, electronic energies; closed-shell steps only)

(reaction energy, barrier; kJ/mol)
C=C(CC[O-])Cc1ccccc1>>C=C([CH-]c1ccccc1)CCO  -25 ± 2  43 ± 2
C=C(CF)CC[O-]>>C=C([CH-]F)CCO  33 ± 2  48 ± 2
C=C(CC([O-])CF)C(=O)O>>[CH-]=C(CC(O)CF)C(=O)O  52 ± 3  59 ± 3
C=C(CC[O-])S(C)=O>>[CH-]=C(CCO)S(C)=O  46 ± 2  65 ± 2
C=C(CC[O-])c1ccc(Cl)cc1>>[CH-]=C(CCO)c1ccc(Cl)cc1  63 ± 4  76 ± 4
C=C(CC[O-])CC(=O)O>>[CH-]=C(CCO)CC(=O)O  74 ± 2  81 ± 2
C=C(CN)CC([O-])N(C)C>>C=C([CH-]N)CC(O)N(C)C  70 ± 3  92 ± 3
C=CCC([O-])Cc1ccccc1>>[CH-]=CCC(O)Cc1ccccc1  89 ± 2  95 ± 2
C=CCC([O-])CF>>[CH-]=CCC(O)CF  88 ± 2  98 ± 2
CSC/C(C)=C\C(F)=C=O>>CS/C=C(C)\C=C(\F)C=O  -54 ± 3  107 ± 3
C=C(CC#N)CC([O-])C#CC>>C=C(CC#N)CC(O)C#C[CH2-]  38 ± 3  140 ± 3
C=C/C=C(\C)CCON>>C=C(/C=C\C)CCON  15 ± 3  170 ± 3
C=C/C(N)=C(/P)CC>>C/C=C(P)/C(N)=C\C  6 ± 2  170 ± 2
CC(=O)C#CNN>>CC(O)=C=C=NN  17 ± 2  190 ± 2
CCC(C)(C#CNC)N(C)C>>CCC(C)(C#C[N-]C)[NH+](C)C  137 ± 3  195 ± 3
C=CCC([O-])C(=O)O>>[CH-]=CCC(O)C(=O)O  136 ± 1  229 ± 1
C/C=C(\C)C(=S)NC>>C=C/C(C)=C(/S)NC  82 ± 2  299 ± 2
CC/C(SN)=C(\Cl)N=O>>C/C=C(SN)\C(Cl)=N\O  -52 ± 3  337 ± 9
C=N/C(F)=C/[C@@H](C)[C@H](P)Br>>C/N=C(F)/C=C(/C)C(P)Br  -29 ± 3  337 ± 3
C=N/N=C(\C)CCC>>CC/C=C(C)/N=N/C  22 ± 2  402 ± 2